Isomers, calculated energies in eV (electronic energies, gas phase; best shapes found; from a machine-learned potential, ±0.03 eV)

isomer,energy
N=c1[nH]oc(=O)n1CF,0.00
N#CN(CF)C(=O)ON,0.86
NOC(=O)N=C=NCF,1.17
N#CN(CF)C1(O)NO1,1.94
N#CO/C(=N/CF)ON,2.31
N#CN(CF)C(=O)[NH2+][O-],2.32

isomer,energy
CC(C)(C)CCC(=O)Br,0.00
CC(C)(C)CC(=O)CBr,0.34
CC(C)(C)/C=C(\O)CBr,0.72
CC(C)(C)C/C(O)=C\Br,0.80